Addition, calculated barrier and reaction energy (electronic energies, gas phase; relative to separate molecules; closed-shell steps only; machine-learned potential, ±0.8 kcal/mol)

(barrier, reaction energy; kcal/mol)
C=P.C[Si](C)(Cl)CO | CPOC[Si](C)(C)Cl | 25.7 | -36.0
CC1=CC1=S.CCC1=C2[CH-][NH+]21 | CCC1=[N+]2[CH-][C@]12[C@@]1(S)C=C1C | 1.7 | -41.7
COc1ccc(C[Si](C)(C)Cl)cc1.Cl | COC1=CCC(Cl)(C[Si](C)(C)Cl)C=C1 | 46.6 | 17.5
CC(=O)C[Si](C)(C)Cl.O=COO | C/C(=C\[Si](C)(C)Cl)OC(O)OO | 39.5 | 12.9
BrCN=C1CC1.C=C(F)C(=S)Cl | C=C(F)C(Cl)SN(CBr)C1=CC1 | 46.4 | 7.0
C=CC[Si](C)(C)Cl.[SiH4] | C[Si](C)(Cl)CCC[SiH3] | 50.2 | -29.1
C#CCC[Si](C)(C)Cl.CBC | C=C(CC[Si](C)(C)Cl)B(C)C | 5.5 | -47.6
C=P.C[Si](C)(Cl)Cc1ccncc1 | C=PC1CN=CC=C1C[Si](C)(C)Cl | 49.7 | 4.8
BO.C[Si](C)(Cl)Cc1cccs1 | BOC1(C[Si](C)(C)Cl)CC=CS1 | 60.0 | 8.0
C=CCC(C)=N.C=CCPNO | CC(=N)/C=C/CC(C)CPNO | 39.9 | -24.7